Calculated reaction energies (electronic energies, gas phase; products apart; closed-shell steps only; ±0.6 kcal/mol)

Reactions of COC(=O)COC[Si](C)(C)C

| product | reaction energy (kcal/mol) | kind |
|---|---|---|
| CC[Si](C)(C)OCC(=O)OC | -35 |  |
| C=[Si](C)C.COCC(=O)OC | 51 |  |

Reactions of CC(=O)NCOCc1ccncc1

| product | reaction energy (kcal/mol) | kind |
|---|---|---|
| C/C(O)=N\COCc1ccncc1 | 15 | [1,3] hydrogen shift |
| C=C(O)NCOCc1ccncc1 | 27 | [1,3] hydrogen shift |
| OCc1ccncc1.[CH]NC(C)=O | 66 |  |
| C.O=C=NCOCc1ccncc1 | 18 | loss of methane |

Reactions of COCS(C)(=O)=O

| product | reaction energy (kcal/mol) | kind |
|---|---|---|
| COC=S(C)(=O)O | 53 | [1,3] hydrogen shift |
| C=S(=O)(O)COC | 47 | [1,3] hydrogen shift |
| C=O.COS(C)=O | 23 | loss of formaldehyde |
| CS1(=O)(O)COC1 | 55 |  |
| C=O.C=S(C)(=O)O | 53 | loss of formaldehyde |
| C=O.CS(C)(=O)=O | 7 | loss of formaldehyde |
| CCS(=O)(=O)OC | -16 |  |

Reactions of O=[N+]([O-])COCC1CC1

| product | reaction energy (kcal/mol) | kind |
|---|---|---|
| O=NOCOCC1CC1 | -1 | [1,2] shift of a group |
| [O-]/[N+](O)=C\OCC1CC1 | 15 | [1,3] hydrogen shift |
| C=O.O=NOCC1CC1 | 13 | loss of formaldehyde |
| [O-][N+]12COCC1CCO2 | -3 |  |